Calculated reactions, lowest barriers found (gas phase, no zero-point energy; products apart; from a machine-learned potential, ±3 kJ/mol)

{
  "reactant": "N#CC(N)(S)CB(O)O",
  "reactions_kj_mol": [
    {
      "product": "N#CC([NH3+])([S-])CB(O)O",
      "barrier": 119,
      "reaction_energy": 63,
      "type": "[1,3] hydrogen shift"
    },
    {
      "product": "C=C(S)C#N.NB(O)O",
      "barrier": 191,
      "reaction_energy": -14
    },
    {
      "product": "N=C1OB(O)CC1(N)S",
      "barrier": 272,
      "reaction_energy": -15
    }
  ]
}